Loss of methylamine: 12 computed examples (gas phase, no zero-point energy; products apart; closed-shell steps only; machine-learned potential)

reaction energy in kJ/mol
- C/C=N/C(O)(F)NC → C/C=N/C(=O)F.CN: +37 ± 2
- CNC(C)NC#N → C/C=N\C#N.CN: +73 ± 2
- CC(C)(CO[SiH3])OCN → CC1(C)CO[SiH2]O1.CN: -119 ± 3
- CC(C=N)OCN → CC(=O)C=N.CN: +28 ± 2
- CNC(C)(C)C(C)(N)Cl → C=C(C)C(C)(N)Cl.CN: +82 ± 3
- CCC(=O)C(S)CN → CCC(=O)C=S.CN: +121 ± 2
- NCC(O)O → CN.O=CO: +27 ± 1
- NCC(O)(O)CCO → CN.O=C(O)CCO: +8 ± 2
- CC(O)(O)CN → CC(=O)O.CN: +18 ± 2
- Cc1ccc(C(O)(O)CN)cc1 → CN.Cc1ccc(C(=O)O)cc1: +10 ± 4
- CN=C=C(C)C(O)CN → CN.CN=C=C(C)C=O: +43 ± 3
- NCC(O)(O)C(F)(F)F → CN.O=C(O)C(F)(F)F: +62 ± 3